Easiest reactions found, calculated (gas phase, no zero-point energy; reactants and products apart; closed-shell steps only; machine-learned potential)

# CC1(/C(Cl)=N/N)CCS1
- CC1=C(Cl)N(N)SCC1: activation energy 175 ± 9 kJ/mol   ΔE = 59 ± 3 kJ/mol  ([1,3] shift of a group)
- C/C(CC[S-])=C(\Cl)N=[NH2+]: activation energy 203 ± 9 kJ/mol   ΔE = 160 ± 3 kJ/mol  (ring opening)
- C=C.CC(=S)/C(Cl)=N/N: activation energy 265 ± 9 kJ/mol   ΔE = 103 ± 3 kJ/mol  (retro-[2+2] cycloaddition)
- C=CC(C)(S)/C(Cl)=N/N: activation energy 270 ± 9 kJ/mol   ΔE = 30 ± 3 kJ/mol

# C=C(F)C(C)C.SC1CCNS1
- CC(C)[C@H](F)CN1CC[C@@H](S)S1: activation energy 234 ± 4 kJ/mol   ΔE = -71 ± 4 kJ/mol  (addition)

# C=C1[SiH2]COC1C
- C=CC(=C)[SiH2]CO: activation energy 274 ± 2 kJ/mol   ΔE = 33 ± 2 kJ/mol
- C=C1[SiH-]C[OH+]C1C: activation energy 290 ± 2 kJ/mol   ΔE = 246 ± 2 kJ/mol  (hydrogen shift)
- C/C=C(/C)[SiH2]C=O: activation energy 302 ± 2 kJ/mol   ΔE = 7 ± 2 kJ/mol
- C/C=C(\C)[SiH2]C=O: activation energy 309 ± 2 kJ/mol   ΔE = 4 ± 2 kJ/mol
- C/C=C1\COC[SiH2]1: activation energy 322 ± 9 kJ/mol   ΔE = 7 ± 2 kJ/mol  ([1,3] shift of a group)

# OC1=CC1(F)Cl
- Cl.O=C1C=C1F: activation energy 127 ± 2 kJ/mol   ΔE = 40 ± 2 kJ/mol  (loss of hydrogen chloride)
- F.O=C1C=C1Cl: activation energy 171 ± 2 kJ/mol   ΔE = 8 ± 2 kJ/mol  (loss of hydrogen fluoride)
- OC1=C(F)C1Cl: activation energy 172 ± 3 kJ/mol   ΔE = 47 ± 2 kJ/mol  ([1,3] shift of a group)
- OC1=C(Cl)C1F: activation energy 217 ± 4 kJ/mol   ΔE = 15 ± 2 kJ/mol  ([1,3] shift of a group)
- O=C=CC(F)Cl: activation energy 282 ± 2 kJ/mol   ΔE = -142 ± 2 kJ/mol

# C=CC12CC=C1OC2
- C=CC(=C)CC=C=O: activation energy 67 ± 1 kJ/mol   ΔE = -256 ± 1 kJ/mol
- C=CC1=C(C=C)OC1: activation energy 78 ± 2 kJ/mol   ΔE = -188 ± 1 kJ/mol  (ring opening)

# N=C[C@H]1CCC[C@@H]1F
- F.N=CC1=CCCC1: activation energy 242 ± 2 kJ/mol   ΔE = 38 ± 2 kJ/mol  (loss of hydrogen fluoride)
- F.N=CC1C=CCC1: activation energy 270 ± 2 kJ/mol   ΔE = 58 ± 2 kJ/mol  (loss of hydrogen fluoride)
- C#N.FC1CCCC1: activation energy 424 ± 3 kJ/mol   ΔE = 39 ± 2 kJ/mol  (loss of hydrogen cyanide)

# CC1BCC=C1.S=C=NCBr
- C/C=C/C1CBS/C1=N/CBr: activation energy 26 ± 3 kJ/mol   ΔE = -149 ± 3 kJ/mol
- CC1C=CCB1S/C=N/CBr: activation energy 40 ± 3 kJ/mol   ΔE = -145 ± 3 kJ/mol  (addition)
- CC1=CC(C(=S)NCBr)CB1: activation energy 108 ± 4 kJ/mol   ΔE = -124 ± 3 kJ/mol  (addition)
- C[C@H]1BC=C[C@@H]1C(=S)NCBr: activation energy 118 ± 4 kJ/mol   ΔE = -112 ± 3 kJ/mol  (addition)
- CC1CC2C[BH-]1[S+]=C2/N=C\Br: activation energy 135 ± 3 kJ/mol   ΔE = -94 ± 3 kJ/mol
- C[C@H]1BC[C@H](C(=S)/N=C\Br)C1: activation energy 141 ± 3 kJ/mol   ΔE = -56 ± 3 kJ/mol  (addition)
- C[C@H]1BC=C[C@H]1N(C=S)CBr: activation energy 168 ± 3 kJ/mol   ΔE = -74 ± 3 kJ/mol  (addition)

# CC/C=C(\S)N(CO)C(=O)Cl
- C=O.CC/C=C(S)/N=C(/O)Cl: activation energy 142 ± 3 kJ/mol   ΔE = 140 ± 3 kJ/mol  (loss of formaldehyde)
- CCC=C=S.OC/N=C(/O)Cl: activation energy 180 ± 3 kJ/mol   ΔE = 160 ± 3 kJ/mol
- CC/C=C(\[S-])[NH+](CO)C(=O)Cl: activation energy 185 ± 3 kJ/mol   ΔE = 139 ± 3 kJ/mol  ([1,3] hydrogen shift)
- C=O.CCC/C(S)=N\C(=O)Cl: activation energy 195 ± 3 kJ/mol   ΔE = 76 ± 3 kJ/mol  (loss of formaldehyde)
- C=O.CC/C=C(S)/N=C(\O)Cl: activation energy 244 ± 3 kJ/mol   ΔE = 144 ± 3 kJ/mol  (loss of formaldehyde)
- C=O.CC/C=C(\S)NC(=O)Cl: activation energy 255 ± 3 kJ/mol   ΔE = 71 ± 3 kJ/mol  (loss of formaldehyde)
- C.C=CC(=S)N(CO)C(=O)Cl: activation energy 278 ± 3 kJ/mol   ΔE = 67 ± 3 kJ/mol  (loss of methane)

# C=C=NC(C)O.NC1=CCOC1
- C=C(N[C@H](C)O)[C@@H]1COCC1=N: activation energy 73 ± 4 kJ/mol   ΔE = -145 ± 4 kJ/mol  (addition)
- C=C(N[C@H](C)O)[C@]1(N)C=COC1: activation energy 171 ± 4 kJ/mol   ΔE = -128 ± 4 kJ/mol  (addition)
- C=CN([C@H](C)O)[C@@H]1COCC1=N: activation energy 215 ± 4 kJ/mol   ΔE = -96 ± 4 kJ/mol  (addition)
- C/C(=N/[C@H](C)O)[C@]1(N)C=COC1: activation energy 222 ± 9 kJ/mol   ΔE = -121 ± 4 kJ/mol  (addition)

# CC=C=C(C)N(C)OC(C)=N
- C/C=C(NC(C)=O)/C(C)=N/C: activation energy 153 ± 3 kJ/mol   ΔE = -288 ± 3 kJ/mol  ([3,3] sigmatropic shift)
- C=NOC(C)=N.CC=C=CC: activation energy 298 ± 9 kJ/mol   ΔE = 61 ± 3 kJ/mol
- C=C(/[C-]=C\C)[NH+](C)OC(C)=N: activation energy 319 ± 3 kJ/mol   ΔE = 254 ± 3 kJ/mol  ([1,3] hydrogen shift)

# O=C1CO/C(=C\CS)C1
- C=CC1=CC(=O)CO1.S: activation energy 238 ± 3 kJ/mol   ΔE = 35 ± 3 kJ/mol  (loss of hydrogen sulfide)
- O=C1CO[C@H]([C@H]2CS2)C1: activation energy 267 ± 3 kJ/mol   ΔE = -3 ± 3 kJ/mol
- [O-]C1=C/C(=C/CS)[OH+]C1: activation energy 312 ± 3 kJ/mol   ΔE = 198 ± 3 kJ/mol  (hydrogen shift)
- OC1=C/C(=C/CS)OC1: activation energy 312 ± 3 kJ/mol   ΔE = 18 ± 3 kJ/mol  ([1,3] hydrogen shift)

# CC1=C(Cl)ON1CN.C[C@H]1C2=N[C@]21C
- CC1=C(Cl)ON1C[NH2+][C@]1(C)N=[C-][C@@H]1C: activation energy 84 ± 4 kJ/mol   ΔE = 28 ± 4 kJ/mol